Isomers, calculated energies in kJ/mol (electronic energies, gas phase; best shapes found; from a machine-learned potential)

CC(=O)C(C)=C=O < CC(=O)C1CC1=O < C/C(O)=C1\CC1=O < CC(=O)C1=C(O)C1 < C=C(O)C1=C(O)C1 < C/C(O)=C1C=C/1O
0, 105 ± 1, 168 ± 1, 190 ± 1, 237 ± 1, 278 ± 1

---

C#CSC1=N[BH-]=[NH+]CC1C=N < C#CSC(=N)C1CNBC1=N < N=C1BN2C[C]SC(=N)C1C2
0, 47 ± 3, 154 ± 3

---

CC#CCC(C)(N)[O-] < CC1=[C-]CC(C)(N)O1 < [CH2-]C#CCC(C)(N)O < C[C-]=C=CC(C)(N)O < [CH2-]C(N)(O)CC#CC
0, 11 ± 3, 26 ± 2, 39 ± 2, 117 ± 2

---

O=P(O)(O)CC1CCC1 < OP(O)(O)=CC1CCC1 < OP1(O)(O)CC12CCC2
0, 185 ± 3, 251 ± 3